Lowest calculated barriers found (electronic energies, gas phase; products apart; from a machine-learned potential)

reaction, reaction energy, barrier (kJ/mol)
CC1(P)CCN1C1=NCNC1>>CC(=P)CC/N=C1/CNCN1,-18 ± 3,146 ± 3
CC1(P)CCN1C1=NCNC1>>C=C(P)CC/N=C1\CNCN1,1 ± 3,189 ± 3
CC1(P)CCN1C1=NCNC1>>CC(=P)CCNC1=NCNC1,-34 ± 3,201 ± 3
CC1(P)CCN1C1=NCNC1>>C=NCC(=N)N1CCC1(C)P,56 ± 3,332 ± 3
C=C/N=C\C1(O)C=NC1>>C=C/N=C\C(O)=C/N=C,-60 ± 3,85 ± 3
C=C/N=C\C1(O)C=NC1>>C=C/N=C\C(=O)CN=C,-59 ± 3,195 ± 9
C=C/N=C\C1(O)C=NC1>>C=C=N/C=C(O)/C=N\C,-40 ± 3,253 ± 3
C=C/N=C\C1(O)C=NC1>>C=C/N=C\C1=CN=C1.O,167 ± 3,365 ± 3
CC(=N)C1=CC=NC(Br)CC1>>CC(=N)C1(Br)C=CN=CCC1,16 ± 3,93 ± 3
CC(=N)C1=CC=NC(Br)CC1>>CC(=N)C1C=CN=C(Br)CC1,5 ± 3,149 ± 3
CC(=N)C1=CC=NC(Br)CC1>>CC(=N)C1=CCC(Br)NC=C1,-15 ± 3,185 ± 3
CC(=N)C1=CC=NC(Br)CC1>>BrC1CCC=CC=N1.CC#N,37 ± 3,417 ± 3
CC(=N)C1=CC=NC(Br)CC1>>C.N#CC1=CC=NC(Br)CC1,29 ± 3,437 ± 3